Computed reactions, easiest found (gas phase, no zero-point energy; relative to separate molecules; products in contact; closed-shell steps only; from a machine-learned potential, ±0.6 kcal/mol)

From C#C/N=C\CO.C#CC(C)(F)Br
- C[C@](F)(Br)C1=CC=C=N[C@@H]1CO: ΔE = -44 kcal/mol, barrier 26 kcal/mol

---

From COCOC(=[NH2+])CCCl
- C=[O+]COC(N)CCCl: ΔE = +38 kcal/mol, barrier 55 kcal/mol
- C=O.C=O.[NH2+]=CCCCl: ΔE = +24 kcal/mol, barrier 55 kcal/mol
- C=O.COC(=[NH2+])CCCl: ΔE = +10 kcal/mol, barrier 71 kcal/mol
- CO.ClCCC1=[NH+]CO1: ΔE = +23 kcal/mol, barrier 72 kcal/mol
- C=O.C[NH2+]C(=O)CCCl: ΔE = +14 kcal/mol, barrier 82 kcal/mol
- C=C(N)O/C=[O+]\C.CCl: ΔE = +37 kcal/mol, barrier 96 kcal/mol
- [NH2+]=C(CCCl)COCO: ΔE = +1 kcal/mol, barrier 100 kcal/mol
- C=[O+]C.CCCl.N=C=O: ΔE = +39 kcal/mol, barrier 101 kcal/mol
- CO.[NH2+]=C1CC(Cl)CO1: ΔE = -3 kcal/mol, barrier 103 kcal/mol